Computed barriers and reaction energies (gas phase, no zero-point energy; relative to separate molecules; machine-learned potential)

reactant: CC#C[PH:2]CC.NC(=S)C1=[CH:1]S1
product: CC#C[PH+:2](CC)[CH:1]1S/C1=C(\N)[S-]
bonds: formed C1–P2
barrier: 29 ± 4 kJ/mol
reaction energy: -67 ± 4 kJ/mol

reactant: CC[PH:4]C#[C:3]C.NC(=S)[C:1]1=[CH:2]S1
product: CC[P:4]=C=[C:3](C)[C:1]1(C(N)=S)S[CH2:2]1
bonds: broken P4–H5; formed C1–C3, C2–H5
barrier: 36 ± 4 kJ/mol
reaction energy: -250 ± 4 kJ/mol

reactant: CCP[C:4]#[C:3]C.NC(C1=[CH:2]S1)=[S:1]
product: CCP[C:4]1=[C:3](C)[CH:2]2SC2=C(N)[S:1]1
bonds: formed S1–C4, C2–C3
barrier: 71 ± 4 kJ/mol
reaction energy: -229 ± 4 kJ/mol

reactant: CC[PH:4]C#[C:3]C.N[C:1](C1=CS1)=[S:2]
product: CC[P:4]=C=[C:3](C)[S:2][CH:1](N)C1=CS1
bonds: broken P4–H5; formed C1–H5, S2–C3
barrier: 117 ± 4 kJ/mol
reaction energy: -13 ± 4 kJ/mol

* * *

reactant: CC(=S)[C@:2]1([S:1]C)C[C@@H]2C[N:3]21
product: C/C([S-])=[C:2]1\CC2C[N:3]2[S+:1]1C
bonds: broken C2–N3; formed S1–N3
barrier: 179 ± 9 kJ/mol
reaction energy: 25 ± 3 kJ/mol

reactant: CS[C@@]1(C(C)=S)C[C@@H:1]2[CH2:2][N:3]12
product: CSC1(C(C)=S)C[C:1]([CH3:2])=[N:3]1
bonds: broken C1–H4, C2–N3; formed C2–H4
barrier: 245 ± 9 kJ/mol
reaction energy: -92 ± 3 kJ/mol